Easiest reactions found, calculated (gas phase, no zero-point energy; reactants and products apart; closed-shell steps only; ±0.7 kcal/mol)

# C1=C(Cc2ccccc2)CC1.Cl
1. ClC1(Cc2ccccc2)CCC1; barrier 31 kcal/mol, ΔE -23 kcal/mol  (addition)
2. Cl[C@@H]1CC[C@H]1Cc1ccccc1; barrier 37 kcal/mol, ΔE -24 kcal/mol  (addition)
3. ClC1C=C(CC2=CCC2)C=CC1; barrier 46 kcal/mol, ΔE 14 kcal/mol  (addition)
4. Cl[C@@H]1C=CC=C[C@H]1CC1=CCC1; barrier 53 kcal/mol, ΔE 17 kcal/mol  (addition)

# NN.OB(O)C1=CCC1
1. NN[C@@H]1CC[C@H]1B(O)O; barrier 41 kcal/mol, ΔE -27 kcal/mol  (addition)

# CC1=C=C(N)B1.FC(=S)C[SiH3]
1. CC1=[BH-]C(=[NH2+])[C@@]12S[C@@]2(F)C[SiH3]; barrier -5 kcal/mol, ΔE -48 kcal/mol  ([2+1] cycloaddition)

# CC#CC1=CCC1.[N-]=[N+]=N
1. Cc1nn[nH]c1C1=CCC1; barrier 21 kcal/mol, ΔE -65 kcal/mol  ([3+2] cycloaddition)
2. CC#C[C@@]12CC[C@@H]1NN=N2; barrier 22 kcal/mol, ΔE -25 kcal/mol  ([3+2] cycloaddition)
3. Cc1[nH]nnc1C1=CCC1; barrier 23 kcal/mol, ΔE -64 kcal/mol  ([3+2] cycloaddition)
4. CC#C[C@@]12CC[C@@H]1N=NN2; barrier 23 kcal/mol, ΔE -27 kcal/mol  ([3+2] cycloaddition)
5. CC#CC1(N=[N+]=[N-])CCC1; barrier 25 kcal/mol, ΔE -20 kcal/mol  (addition)
6. C/C(=C\C1=CCC1)N=[N+]=[N-]; barrier 27 kcal/mol, ΔE -33 kcal/mol  (addition)
7. CC#C[C@@]12CC[C@@H]1N2N=N; barrier 37 kcal/mol, ΔE 9 kcal/mol  ([2+1] cycloaddition)
8. CC1=C(C2=CCC2)N1.N#N; barrier 38 kcal/mol, ΔE -32 kcal/mol